[2,3] sigmatropic shift: 4 computed examples (gas phase, electronic energies; from a machine-learned potential, ±0.7 kcal/mol)

barrier in kcal/mol
- N=C1ON2S[Si@H]2[C@H]1Br → O=C1NS2=N[SiH]2C1Br: 11.4
- C=CC(OC(C)=N)[N+](=O)[O-] → CC(=N)O/C=C/CON=O: 37.8
- C=CC(OC(C)=N)[N+](=O)[O-] → CC(=N)O/C=C\CON=O: 42.0
- C=CC(OC(C)=N)S(C)=O → CSOC/C=C\OC(C)=N: 22.4